[1,2] shift of a group: 12 computed examples (gas phase, electronic energies; closed-shell steps only; from a machine-learned potential)

(barrier; kJ/mol)
- Cl[C@H]1CS[C@@H]1Br → ClC1[CH-][S+](Br)C1: 179 ± 2
- C=NOCN → C=[N+]([O-])CN: 246 ± 1
- CN1C=NB(C#N)C(=O)C1 → CN1C=N[B-](C#N)(C#[O+])C1: 104 ± 3
- C=C1OC(O)SSC1(N)N → C=C1OC(O)S(=S)C1(N)N: 185 ± 3
- CC1CC(=O)C(C)(C)C1=N → CC1[C]NC(C)(C)C(=O)C1: 374 ± 9
- CS/C=C/C(C)([O-])CC#N → CS[CH-]C(CC#N)C(C)=O: 83 ± 3
- CC1(O)N[BH2-]C1=[NH2+] → CC1=[NH+][BH2-]C1(N)O: 80 ± 2
- C[C@](S)(Cl)C[C@H](O)F → C[C-](CC(O)F)[SH+]Cl: 180 ± 2
- CS(=O)C[N+](=O)[O-] → CS(=O)CON=O: 265 ± 2
- COC(F)C#CBr → CO/C=C(/F)[C]Br: 273 ± 2
- CC/C=C/C(C)SOC → CC/C=C/[CH-][S+](C)OC: 289 ± 3
- CCP(OC)C(C)N → CC=P(N)(CC)OC: 315 ± 3